Calculated barriers (electronic energies, gas phase; relative to separate molecules; closed-shell steps only; from a machine-learned potential)

Reactant: CC1=C(N)C1OC=O
Product: CC1=CC1(N)OC=O
Barrier: 0.96 ± 0.02 eV

Reactant: CC1=C(N)C1OC=O
Product: CC1(OC=O)C=C1N
Barrier: 0.99 ± 0.03 eV

Reactant: CC1=C(N)C1OC=O
Product: C/C([C]N)=C/OC=O
Barrier: 1.67 ± 0.02 eV

Reactant: CC1=C(N)C1OC=O
Product: CC1=CC1N.O=C=O
Barrier: 1.83 ± 0.02 eV

Reactant: C=C[C-]1[S+]2OC12C.CC/C=C(\O)S
Product: CCC(CC[C-]1[S+]2OC12C)C(O)=S
Barrier: 0.98 ± 0.04 eV

Reactant: C=C[C-]1[S+]2OC12C.CC/C=C(\O)S
Product: C=C[C@]1([C@@H](CC)C(O)=S)SO[C@@H]1C
Barrier: 0.99 ± 0.04 eV

Reactant: C=C[C-]1[S+]2OC12C.CC/C=C(\O)S
Product: CC[C@H](C(=O)S)[C@@H](C)[C-]1[S+]2OC12C
Barrier: 1.13 ± 0.04 eV

Reactant: C=C[C-]1[S+]2OC12C.CC/C=C(\O)S
Product: CC/C=C(/S)OC(C)[C-]1[S+]2OC12C
Barrier: 1.70 ± 0.04 eV

Reactant: O=C(F)C(=O)C(O)F
Product: O=C(F)C(O)F.[C-]#[O+]
Barrier: 1.65 ± 0.02 eV

Reactant: O=C(F)C(=O)C(O)F
Product: F.O=C1OC(F)C1=O
Barrier: 2.06 ± 0.02 eV

Reactant: O=C(F)C(=O)C(O)F
Product: O=C(F)C(O)C(=O)F
Barrier: 2.26 ± 0.02 eV

Reactant: O=C(F)C(=O)C(O)F
Product: O=C(F)[C@]1(O)O[C@H]1F
Barrier: 2.27 ± 0.02 eV

Reactant: O=C(F)C(=O)C(O)F
Product: F.O=CC(=O)C(=O)F
Barrier: 2.29 ± 0.02 eV

Reactant: O=C(F)C(=O)C(O)F
Product: O=C1[C@H](F)O[C@]1(O)F
Barrier: 2.45 ± 0.03 eV

Reactant: O=C(F)C(=O)C(O)F
Product: O=C=C(O)F.O=CF
Barrier: 2.70 ± 0.03 eV

Reactant: CC1=C=NCCC1=O
Product: C=C.CC(=C=O)C#N
Barrier: 1.07 ± 0.02 eV

Reactant: CC1=C=NCCC1=O
Product: C=C/C(O)=C(/C)C#N
Barrier: 2.94 ± 0.02 eV

Reactant: COC1CC=CON1S
Product: COC(C/C=C\O)N=S
Barrier: 1.96 ± 0.03 eV

Reactant: CN1CC1OCl.N#CC1(F)CN1
Product: CN1C[C@H]1O[C@](F)(C#N)NCCl
Barrier: 3.08 ± 0.09 eV

Reactant: C#COC(C)N
Product: C=C=O.CC=N
Barrier: 0.69 ± 0.02 eV

Reactant: C#COC(C)N
Product: C=C=O.C=CN
Barrier: 1.06 ± 0.02 eV

Reactant: CC1CN=NO1.CN=C=NC#N
Product: CN=C=NC(=N)N1N=CC(C)O1
Barrier: 1.75 ± 0.04 eV

Reactant: CC1CN=NO1.CN=C=NC#N
Product: C/N=C(/NC#N)N1N=CC(C)O1
Barrier: 2.09 ± 0.04 eV

Reactant: CC1CN=NO1.CN=C=NC#N
Product: C/N=C(\CC1CN=NO1)N=C=N
Barrier: 3.20 ± 0.04 eV

Reactant: CC/C=C1/CN(N)C(SN)S1
Product: CC/C=C1/C=NC(SN)S1.N
Barrier: 2.74 ± 0.03 eV

Reactant: CC/C=C1/CN(N)C(SN)S1
Product: C=C(/C=C/C)SC(NN)SN
Barrier: 3.51 ± 0.03 eV

Reactant: CC/C=C1/CN(N)C(SN)S1
Product: CCC=C=CN(N)C(S)SN
Barrier: 4.07 ± 0.03 eV

Reactant: CC(O)(F)CC(C)(C)CO
Product: CC(=O)CC(C)(C)CO.F
Barrier: 1.94 ± 0.03 eV

Reactant: CC(O)(F)CC(C)(C)CO
Product: C/C(O)=C/C(C)(C)CO.F
Barrier: 2.61 ± 0.03 eV

Reactant: CC(O)(F)CC(C)(C)CO
Product: CC(=O)F.CC(C)(C)CO
Barrier: 3.86 ± 0.03 eV

Reactant: CC(O)(F)CC(C)(C)CO
Product: C=O.CC(C)CC(C)(O)F
Barrier: 3.88 ± 0.03 eV

Reactant: CC(O)(F)CC(C)(C)CO
Product: C.C[C@H](C=O)C[C@@](C)(O)F
Barrier: 4.19 ± 0.03 eV

Reactant: C[C@]1(F)[C@@H](Br)NC[C@H]1F
Product: Br.C[C@]1(F)C=NC[C@H]1F
Barrier: 1.04 ± 0.03 eV

Reactant: C[C@]1(F)[C@@H](Br)NC[C@H]1F
Product: C[C@@]1(F)C=CN[C@@H]1Br.F
Barrier: 2.84 ± 0.03 eV

Reactant: C[C@]1(F)[C@@H](Br)NC[C@H]1F
Product: C[C@@H]1NC[C@@H](F)[C@@]1(F)Br
Barrier: 3.27 ± 0.03 eV

Reactant: C[C@]1(F)[C@@H](Br)NC[C@H]1F
Product: C[C@@]1(F)[C-](F)C[NH2+][C@@H]1Br
Barrier: 3.38 ± 0.03 eV

Reactant: C=C=C=CC1NN1C
Product: C=C=C=C[CH-][N+](C)=N
Barrier: 1.48 ± 0.09 eV

Reactant: C=C=C=CC1NN1C
Product: C=C=C/C=C\NN=C
Barrier: 1.58 ± 0.03 eV

Reactant: C=C=C=CC1NN1C
Product: C#CC(=C)N/C=N\C
Barrier: 2.25 ± 0.03 eV

Reactant: C=C=C=CC1NN1C
Product: C=C=C/C=C/NN=C
Barrier: 2.44 ± 0.02 eV

Reactant: C=C=C=CC1NN1C
Product: CC#C/C=C1/NN1C
Barrier: 2.98 ± 0.02 eV